Isomers by computed energy, kcal/mol (electronic energies, gas phase; best shapes found; machine-learned potential)

C#CCc1cc(P(C)C)[nH]n1 < C=C1CC12C=C(P(C)C)N=N2 < CP(C)[C@H]1NN=C2C=C=C[C@@H]21
0.0, 28.9 ± 0.8, 66.1 ± 2.1